Calculated reactions, lowest barriers found (gas phase, no zero-point energy; products apart; closed-shell steps only; machine-learned potential)

Start: OC(Br)Br
  Br.O=CBr   barrier 33.5 ± 0.3 kcal/mol, ΔE 4.2 ± 0.3 kcal/mol  (loss of hydrogen bromide)
  O=C(Br)Br.[H][H]   barrier 90.9 ± 0.3 kcal/mol, ΔE 18.6 ± 0.3 kcal/mol  (loss of hydrogen)
Start: CC(C)C(C=C=O)CO
  CC(C)C1C=C(O)OC1   barrier 43.8 ± 0.4 kcal/mol, ΔE -8.8 ± 0.4 kcal/mol
  CC(C)C1COC(=O)C1   barrier 47.2 ± 0.4 kcal/mol, ΔE -33.6 ± 0.4 kcal/mol
  C=O.CC(C)/C=C/C=O   barrier 58.3 ± 0.4 kcal/mol, ΔE 15.7 ± 0.4 kcal/mol  (loss of formaldehyde)
  C=O.CC(C)/C=C\C=O   barrier 58.8 ± 0.4 kcal/mol, ΔE 18.2 ± 0.4 kcal/mol  (loss of formaldehyde)
  C=CC.O=C/C=C/CO   barrier 68.1 ± 0.4 kcal/mol, ΔE 23.1 ± 0.4 kcal/mol  (loss of propene)
  C[C@@H]1CC(=O)C[C@@H]1CO   barrier 68.1 ± 0.4 kcal/mol, ΔE -21.6 ± 0.4 kcal/mol
  CC(C)C(C#CO)CO   barrier 91.1 ± 0.4 kcal/mol, ΔE 28.8 ± 0.4 kcal/mol
  C=C=O.CC(C)=CCO   barrier 91.3 ± 0.4 kcal/mol, ΔE 21.1 ± 0.4 kcal/mol  (loss of ketene)
  C=O.CC(C)CC=C=O   barrier 91.8 ± 0.4 kcal/mol, ΔE 19.1 ± 0.4 kcal/mol  (loss of formaldehyde)
Start: CCC(F)(OC)B(C)N
  C/C=C(\OC)B(C)N.F   barrier 40.5 ± 0.6 kcal/mol, ΔE 15.8 ± 0.6 kcal/mol  (loss of hydrogen fluoride)
  CCC(N)(F)B(C)OC   barrier 49.4 ± 0.6 kcal/mol, ΔE 1.3 ± 0.6 kcal/mol
  C/C=C(\F)OC.CBN   barrier 68.3 ± 0.6 kcal/mol, ΔE 32.5 ± 0.6 kcal/mol
  C/C=C(\F)B(C)N.CO   barrier 72.2 ± 0.6 kcal/mol, ΔE 17.5 ± 0.6 kcal/mol  (loss of methanol)
Start: C/C=C1/C(=N)CNN1CN
  C=N.CCC1=NNCC1=N   barrier 42.5 ± 0.7 kcal/mol, ΔE 9.0 ± 0.7 kcal/mol
  C/C=C1\[N-][NH2+]CC1=N.C=N   barrier 43.1 ± 0.7 kcal/mol, ΔE 51.5 ± 0.7 kcal/mol
  C/C=C1\N2CNC1(N)CN2   barrier 78.4 ± 0.7 kcal/mol, ΔE 7.6 ± 0.7 kcal/mol
  C/C=C1\N(CN)N2CC12N   barrier 93.9 ± 0.7 kcal/mol, ΔE 31.0 ± 0.7 kcal/mol
  CCC12C(=N)CN1N2CN   barrier 100.5 ± 0.7 kcal/mol, ΔE 30.4 ± 0.7 kcal/mol